Isomers by computed energy, kcal/mol (gas phase, electronic energies; best shapes found; from a machine-learned potential, ±0.6 kcal/mol)

isomer,energy
CSCC(=O)CC=O,0.0
CSCC(=O)C1CO1,22.4
CS/C=C(\O)C1CO1,28.4
CSC/C(O)=C1/CO1,42.9

isomer,energy
COC(=S)CCNS,0.0
C=CC(OC)SNS,24.9
COC1(SNS)CC1,27.8
COC1([SH+]N[S-])CC1,74.0

isomer,energy
N#CC(=S)C1=C(C=O)CN=C1,0.0
N#CC1=C2C=NCC2(C=O)S1,16.9
C=N/C=C1C(C#N)=[S+]C/1=C/[O-],42.2
N#CC(=S)C1=CN2CC12C=O,49.8

isomer,energy
NC(=O)COS(=O)(=O)O,0.0
NC(=O)C[OH+]S(=O)(=O)[O-],15.4
N=C(O)COS(=O)(=O)O,16.6
N/C(O)=C\OS(=O)(=O)O,28.7
O=C1COS(=O)(O)(O)N1,46.5
N=C1COS(=O)(O)(O)O1,58.5

isomer,energy
C/C=C1\CC=N\C1=C\Cl,0.0
C=CC(=C=CCl)CC=N,34.0
C/C=C(/C#CCl)CC=N,39.0
C=C[C@@]1(C#CCl)C[C@H]1N,52.2
C[C@@H]1N[C@@H]2CC1=C=C2Cl,84.8

isomer,energy
C=C(C)C1=NCNC1,0.0
C=NCC(=N)C(=C)C,15.2
C=NCCC(C)=C=N,26.2
C=C(C)C12CN1CN2,43.0
CC1=C2CN(CC1)N2,79.0